Lowest calculated barriers found (gas phase, electronic energies; products apart; closed-shell steps only; ±0.6 kcal/mol)

reactant: CC(C)=C(C)C(N)N
product: CC(C)=C(C)C=N.N
reaction energy: 7.6 kcal/mol
barrier: 57.0 kcal/mol

reactant: CC(C)=C(C)C(N)N
product: CC(C)[C@@]1(C)N[C@H]1N
reaction energy: 7.3 kcal/mol
barrier: 77.3 kcal/mol

reactant: C=C=C=CC(C)(S)N=C
product: C#CC(=C)C/N=C(\C)S
reaction energy: -14.2 kcal/mol
barrier: 29.1 kcal/mol

reactant: C=C=C=CC(C)(S)N=C
product: C#CC=C.C=NC(C)=S
reaction energy: 7.8 kcal/mol
barrier: 38.5 kcal/mol

reactant: C=C=C=CC(C)(S)N=C
product: C=N[C@@]1(C)S[C@@H]1C#CC
reaction energy: -16.7 kcal/mol
barrier: 41.2 kcal/mol

reactant: C=C=C=CC(C)(S)N=C
product: C#N.C=C=C/C=C(/C)S
reaction energy: -10.8 kcal/mol
barrier: 41.7 kcal/mol